Lowest calculated barriers found (gas phase, no zero-point energy; products apart; from a machine-learned potential, ±0.5 kcal/mol)

reactant: N#CP(Br)C1=CN1
product: N#CP(Br)#CC=N
barrier: 15.4 kcal/mol
reaction energy: -1.5 kcal/mol

reactant: N#CP(Br)C1=CN1
product: Br.N#C/P=C1C=N/1
barrier: 31.5 kcal/mol
reaction energy: 5.0 kcal/mol

reactant: N#CP(Br)C1=CN1
product: N=C1P(Br)C12C=N2
barrier: 37.6 kcal/mol
reaction energy: 5.0 kcal/mol